Lowest calculated barriers found (gas phase, no zero-point energy; products apart; closed-shell steps only; from a machine-learned potential)

**C=CC[C@@H]1O[C@H]1OC**

| product | reaction energy (kJ/mol) | barrier (kJ/mol) |
|---|---|---|
| C=CCC(C=O)OC | -61 ± 1 | 217 ± 1 |
| C=C/C=C\C(O)OC | -63 ± 1 | 260 ± 1 |
| C=CCCC(=O)OC | -174 ± 1 | 281 ± 8 |
| C=CC(=C)C(O)OC | -63 ± 1 | 289 ± 1 |


**CO[C@@H]1O[C@H]1[SiH3]**

| product | reaction energy (kJ/mol) | barrier (kJ/mol) |
|---|---|---|
| CO/C=C/O[SiH3] | -127 ± 2 | 177 ± 2 |
| COC(O)C=[SiH2] | 12 ± 2 | 252 ± 2 |
| COC(=O)C[SiH3] | -195 ± 2 | 253 ± 9 |
| COC([SiH3])C=O | -64 ± 2 | 301 ± 2 |


**CC(=O)N[C@@H]1O[C@H]1CCO**

| product | reaction energy (kJ/mol) | barrier (kJ/mol) |
|---|---|---|
| CC(=O)/N=C/C(O)CCO | -14 ± 3 | 189 ± 3 |
| C/C(O)=N\[C@@H]1O[C@H]1CCO | 58 ± 3 | 208 ± 3 |
| C=C[C@@H]1O[C@H]1NC(C)=O.O | 73 ± 3 | 300 ± 3 |
| C=C=O.N[C@@H]1O[C@H]1CCO | 170 ± 3 | 340 ± 3 |
| C.O=C=N[C@@H]1O[C@H]1CCO | 84 ± 3 | 381 ± 3 |
| C=O.CC(=O)N[C@@H]1O[C@H]1C | 94 ± 3 | 420 ± 3 |


**c1cc([C@@H]2O[C@H]2C2CCC2)ccn1**

| product | reaction energy (kJ/mol) | barrier (kJ/mol) |
|---|---|---|
| O=C(Cc1ccncc1)C1CCC1 | -97 ± 4 | 232 ± 9 |
| C(=[O+]/[CH-]c1ccncc1)/C1CCC1 | 155 ± 4 | 264 ± 9 |
| O=C(CC1CCC1)c1ccncc1 | -96 ± 4 | 269 ± 9 |
| O=C(/C=C1/C=CN=CC1)C1CCC1 | 8 ± 4 | 298 ± 4 |


**c1ccc(C[C@@H]2O[C@H]2C2CC2)cc1**

| product | reaction energy (kJ/mol) | barrier (kJ/mol) |
|---|---|---|
| O=C(CCc1ccccc1)C1CC1 | -114 ± 2 | 266 ± 9 |
| C=CC[C@@H]1O[C@H]1Cc1ccccc1 | -19 ± 2 | 288 ± 9 |
| C/C=C/[C@@H]1O[C@H]1Cc1ccccc1 | -33 ± 2 | 401 ± 2 |


**O=C(O)[C@@H]1O[C@@H]1CCO**

| product | reaction energy (kJ/mol) | barrier (kJ/mol) |
|---|---|---|
| O=C(O)C(=O)CCCO | -97 ± 2 | 276 ± 9 |
| O=C(O)C(O)/C=C\CO | -44 ± 2 | 284 ± 2 |
| C=C[C@H]1O[C@H]1C(=O)O.O | 49 ± 2 | 290 ± 2 |
| O=C=O.OCCC1CO1 | -29 ± 2 | 324 ± 2 |
| OCCC1OC1=C(O)O | 156 ± 2 | 327 ± 2 |


**CS[C@@H]1O[C@@H]1S**

| product | reaction energy (kJ/mol) | barrier (kJ/mol) |
|---|---|---|
| CSC(O)C=S | -69 ± 2 | 159 ± 2 |
| CSC(S)C=O | -89 ± 2 | 163 ± 2 |
| CSCC(=O)S | -138 ± 2 | 184 ± 2 |
| [CH2-]/[S+]=C/C(O)S | 94 ± 2 | 294 ± 9 |


**COC(=O)[C@@H]1O[C@H]1c1ccc(N)cc1**

| product | reaction energy (kJ/mol) | barrier (kJ/mol) |
|---|---|---|
| COC(=O)CC(=O)c1ccc(N)cc1 | -120 ± 4 | 253 ± 9 |
| COC(=O)/C=C(\O)c1ccc(N)cc1 | -128 ± 4 | 351 ± 9 |


**C=C[C@@H]1O[C@H]1CN**

| product | reaction energy (kJ/mol) | barrier (kJ/mol) |
|---|---|---|
| C=CC(C=O)CN | -78 ± 2 | 207 ± 9 |
| C/C=C\C(=O)CN | -110 ± 2 | 230 ± 2 |
| C=C[CH-]/[O+]=C\CN | 155 ± 2 | 236 ± 2 |
| C=C[C@H](O)[C@@H]1CN1 | 1 ± 2 | 251 ± 2 |
| C=CC(O)/C=C/N | -54 ± 2 | 271 ± 2 |
| C=CC(O)/C=C\N | -53 ± 2 | 280 ± 2 |
| C=C=CC(O)CN | -1 ± 2 | 309 ± 2 |


**COC(=O)[C@@H]1O[C@H]1C(N)=O**

| product | reaction energy (kJ/mol) | barrier (kJ/mol) |
|---|---|---|
| COC(=O)[C@@H]1O[C@H]1C(=N)O | 52 ± 3 | 202 ± 3 |
| COC(=O)CC(=O)C(N)=O | -106 ± 3 | 242 ± 9 |
| CO/C(O)=C1\OC1C(N)=O | 172 ± 3 | 313 ± 3 |
| COC(=O)C1[CH-][OH+]1.N=C=O | 346 ± 3 | 333 ± 3 |


**C#C[C@@H]1O[C@H]1CC=C**

| product | reaction energy (kJ/mol) | barrier (kJ/mol) |
|---|---|---|
| C#CCC(=O)CC=C | -108 ± 1 | 217 ± 8 |
| C#CC(O)/C=C\C=C | -45 ± 1 | 269 ± 1 |
| C1=CCCCC2OC=12 | 33 ± 1 | 281 ± 1 |
| C#CC(=O)CCC=C | -98 ± 1 | 283 ± 9 |


**c1ccc(O[C@@H]2O[C@@H]2[C@H]2CO2)cc1**

| product | reaction energy (kJ/mol) | barrier (kJ/mol) |
|---|---|---|
| [CH2-]/[O+]=C\[C@H]1O[C@H]1Oc1ccccc1 | 184 ± 2 | 239 ± 9 |
| O=C(CC1CO1)Oc1ccccc1 | -155 ± 2 | 240 ± 9 |
| O=CC[C@H]1O[C@H]1Oc1ccccc1 | -97 ± 2 | 255 ± 9 |
| CC(=O)[C@H]1O[C@H]1Oc1ccccc1 | -119 ± 2 | 260 ± 9 |
| OC(/C=C1/CO1)Oc1ccccc1 | -24 ± 2 | 313 ± 2 |